Lowest calculated barriers found (gas phase, electronic energies; reactants and products apart; machine-learned potential, ±0.5 kcal/mol)

reaction, barrier, reaction energy (kcal/mol)
Br.CC1CO1>>CC(Br)CO,24,-33
Br.CC1CO1>>CC(O)CBr,28,-34
Br.CC1CO1>>COC(C)Br,44,-26
Br.CC1CO1>>CCOCBr,51,-24
Br.O=C(O)CC1CO1>>OC(O)(Br)CC1CO1,21,+1
Br.O=C(O)CC1CO1>>O=C(O)CC(Br)CO,27,-34
Br.O=C(O)CC1CO1>>O.O=C(Br)CC1CO1,27,+8
Br.O=C(O)CC1CO1>>O=C(O)CCOCBr,53,-25
Br.OCC1CO1>>OCC(Br)CO,22,-33
Br.C=CC1CO1>>C=CC(Br)CO,18,-33
Br.C=CC1CO1>>C=CC(O)CBr,30,-33
Br.C=CC1CO1>>C[C@H](Br)[C@@H]1CO1,32,-22
Br.C=CC1CO1>>C[C@H](Br)[C@H]1CO1,33,-23
Br.C=CC1CO1>>BrCCC1CO1,39,-21
Br.C=CC1CO1>>CO/C=C/CBr,40,-26
Br.Clc1ccc(C2CO2)cc1>>Cl[C@@H]1C=C[C@](Br)([C@H]2CO2)C=C1,41,+14
Br.Clc1ccc(C2CO2)cc1>>Cl[C@@]1(Br)C=C[C@@H]([C@H]2CO2)C=C1,41,+18
Br.Clc1ccc(C2CO2)cc1>>ClC1=CC[C@](Br)([C@@H]2CO2)C=C1,44,+14
Br.Clc1ccc(C2CO2)cc1>>ClC1=CC[C@](Br)([C@H]2CO2)C=C1,44,+14
Br.Clc1ccc(C2CO2)cc1>>ClC1=CC=C([C@H]2CO2)[C@H](Br)C1,44,+10
Br.Clc1ccc(C2CO2)cc1>>ClC1=CC=C([C@H]2CO2)C[C@H]1Br,44,+11
Br.Clc1ccc(C2CO2)cc1>>ClC1=C[C@H](Br)[C@@H]([C@H]2CO2)C=C1,45,+14
Br.Clc1ccc(C2CO2)cc1>>Cl[C@]1(Br)C=CC([C@@H]2CO2)=CC1,45,+15
Br.Clc1ccc(C2CO2)cc1>>Cl[C@]1(Br)C=CC([C@H]2CO2)=CC1,46,+15
Br.Clc1ccc(C2CO2)cc1>>Cl[C@H]1C=CC([C@H]2CO2)=C[C@@H]1Br,47,+12
Br.Clc1ccc(C2CO2)cc1>>Cl[C@H]1C=CC([C@@H]2CO2)=C[C@@H]1Br,48,+12
Br.N#CCC1CO1>>N=C(Br)CC1CO1,30,-5
Br.N#CCC1CO1>>N#CCC(Br)CO,31,-33
Br.N#CCC1CO1>>N#CCCOCBr,55,-24
Br.O=CC1CO1>>O[C@H](Br)[C@@H]1CO1,20,-12
Br.O=CC1CO1>>O=CC(Br)CO,33,-33
Br.O=CC1CO1>>O=CC(O)CBr,33,-34
Br.O=CC1CO1>>O=C(Br)C1CO1.[H][H],54,+8
Br.C1CO1>>OCCBr,29,-35
Br.C1CO1>>COCBr,53,-25
Br.C1CO1>>O=CCBr.[H][H],61,-7
Br.C=CCC1CO1>>C[C@H](Br)C[C@H]1CO1,29,-24
Br.C=CCC1CO1>>BrCCCC1CO1,36,-22
Br.C=CCC1CO1>>C=CCCBr.C=O,51,-12
Br.OB(O)C1CO1>>O[B-]([OH2+])(Br)C1CO1,19,+6
Br.OB(O)C1CO1>>OB(O)COCBr,52,-24
Br.FC(F)(F)OC1CO1>>OCC(Br)OC(F)(F)F,28,-29
Br.FC(F)(F)OC1CO1>>OC(CBr)OC(F)(F)F,34,-37
Br.FC(F)(F)OC1CO1>>O=CCBr.OC(F)(F)F,35,-25
Br.FC(F)(F)OC1CO1>>Br.O/C=C\OC(F)(F)F,37,-12
Br.FC(F)(F)OC1CO1>>COC(Br)OC(F)(F)F,46,-21
Br.FC(F)(F)OC1CO1>>FC(F)(F)OCOCBr,61,-25
Br.O=[N+]([O-])C1CO1>>ON(OBr)C1CO1,25,+24
Br.O=[N+]([O-])C1CO1>>O=CCBr.O=NO,26,-25